Computed reactant, transition state and product (gas phase, electronic energies; ±3 kJ/mol)

CC[C@@H](C)N(O)[C@@H](C)O → CC/C(C)=N\C(C)O.O (loss of water)

Reactant (Å):
C -1.02 2.21 1.67
C -0.30 0.92 1.28
C -0.18 0.76 -0.23
C 0.60 1.91 -0.85
N 0.49 -0.51 -0.60
O 0.31 -0.61 -2.03
C -0.12 -1.70 0.01
C 0.09 -2.95 -0.83
O 0.45 -1.87 1.29
H -0.42 3.09 1.44
H -1.23 2.22 2.73
H -1.96 2.31 1.13
H -0.84 0.08 1.70
H 0.70 0.90 1.73
H -1.19 0.73 -0.66
H 1.59 1.98 -0.40
H 0.71 1.77 -1.92
H 0.08 2.85 -0.69
H 1.20 -0.68 -2.36
H -1.19 -1.55 0.19
H -0.47 -2.91 -1.76
H -0.24 -3.80 -0.24
H 1.15 -3.07 -1.06
H 1.40 -1.78 1.17

Transition state (Å), 245 kJ/mol above it:
C -1.48 2.00 1.39
C -0.46 0.88 1.28
C 0.15 0.78 -0.11
C 1.03 1.96 -0.51
N 0.64 -0.41 -0.62
O -1.04 -0.39 -1.82
C 0.30 -1.65 0.07
C 0.55 -2.84 -0.83
O 1.13 -1.68 1.22
H -1.04 2.97 1.17
H -1.90 2.05 2.40
H -2.31 1.84 0.69
H -0.94 -0.06 1.56
H 0.35 1.03 2.00
H -0.77 0.73 -0.90
H 1.89 2.02 0.15
H 1.38 1.82 -1.53
H 0.48 2.89 -0.46
H -1.48 -0.78 -2.60
H -0.73 -1.65 0.43
H -0.12 -2.80 -1.69
H 0.37 -3.76 -0.28
H 1.58 -2.82 -1.19
H 2.03 -1.83 0.91

Product (Å), at -152 kJ/mol:
C -1.45 1.41 1.95
C -0.02 0.89 1.75
C 0.34 0.80 0.29
C 0.76 2.09 -0.37
N 0.30 -0.26 -0.43
O 0.47 0.24 -3.26
C -0.08 -1.53 0.18
C -0.41 -2.50 -0.93
O 0.96 -2.02 1.00
H -1.56 2.42 1.54
H -1.68 1.45 3.01
H -2.18 0.76 1.46
H 0.10 -0.08 2.22
H 0.68 1.57 2.23
H 0.47 -0.04 -2.33
H 1.71 2.40 0.06
H 0.86 1.97 -1.44
H 0.03 2.87 -0.14
H 0.96 -0.43 -3.73
H -0.93 -1.40 0.85
H -1.22 -2.11 -1.55
H -0.69 -3.47 -0.53
H 0.46 -2.61 -1.57
H 1.74 -2.13 0.45

Bond lengths, start to saddle to product (Å; atoms in order): C3–H15 1.10, 1.22, 2.75; N5–O6 1.44, 2.07, 2.88; O6–H15 2.43, 1.48, 0.97